Calculated reactions and barriers (gas phase, electronic energies; reactants and products apart; closed-shell steps only)

CC[C@@H](C)[C@H](C)[C@H:1]1N[CH2:2]1>>CC[C@@H](C)[C@H](C)/[CH:1]=[NH+]/[CH2-:2]
broken C1–C2
energy change 24.1 ± 0.6 kcal/mol   activation energy 48.0 ± 0.7 kcal/mol

CN1CN[PH:1]C1.CS/[N:2]=[C:3](/C)Cl>>CS[NH:2][C:3](C)(Cl)[P:1]1CN(C)CN1
broken P1–H4; formed P1–C3, H4–N2
energy change -17.9 ± 0.8 kcal/mol   activation energy 38.0 ± 0.8 kcal/mol

CN1CN[PH:1]C1.CS/[N:2]=[C:3](/C)Cl>>CS[N:2]([P:1]1CN(C)CN1)[CH:3](C)Cl
broken P1–H4; formed P1–N2, H4–C3
energy change -25.7 ± 0.8 kcal/mol   activation energy 50.6 ± 0.9 kcal/mol

BrC1CC[NH:1]O1.CPO[C:3](C)=[CH2:2]>>CPO[C@@H:3](C)[CH2:2][N:1]1CC[C@@H](Br)O1
broken N1–H4; formed N1–C2, H4–C3
energy change -16.9 ± 0.8 kcal/mol   activation energy 63.0 ± 0.9 kcal/mol

Br[CH:1]1CCNO1.CPO[C:3](C)=[CH2:2]>>CPO[C@H:3](C)[CH2:2][C@@:1]1(Br)CCNO1
broken C1–H4; formed C1–C2, H4–C3
energy change -21.6 ± 0.8 kcal/mol   activation energy 94.7 ± 0.9 kcal/mol

C/C(=C/[NH:2]C)C(S)=[CH2:1]>>CC(/C=[N:2]/C)=C(\S)[CH3:1]
broken N2–H3; formed C1–H3
energy change -7.0 ± 0.6 kcal/mol   activation energy 24.0 ± 0.6 kcal/mol

C=[C:1](/C(C)=C\[NH:3]C)[SH:2]>>C=[C:1]=C(C)/C=[N:3]/C.[SH2:2]
broken C1–S2, N3–H4; formed S2–H4
energy change 27.8 ± 0.6 kcal/mol   activation energy 43.2 ± 0.6 kcal/mol

CN/C=C(/C)C(=[CH2:1])[SH:2]>>CN/C=C(/C)C([CH3:1])=[S:2]
broken S2–H3; formed C1–H3
energy change -15.3 ± 0.6 kcal/mol   activation energy 47.7 ± 0.6 kcal/mol

CN/[CH:2]=C(/C)C(S)=[CH2:1]>>CN[CH:2]1C(C)=C(S)[CH2:1]1
formed C1–C2
energy change 8.5 ± 0.6 kcal/mol   activation energy 48.8 ± 0.6 kcal/mol

C1O[C@@]12C[C@@H]2[PH2:1].OC#[C:2]CO>>O[C][C:2](CO)=[PH2:1][C@H]1C[C@]12CO2
formed P1–C2
energy change 3.5 ± 0.8 kcal/mol   activation energy 42.8 ± 0.8 kcal/mol

OC#[C:3]CO.P[C@H]1C[C@@:1]12O[CH2:2]2>>O[C][C@@:3]1(CO)[C@:1]2(C[C@@H]2P)O[CH2:2]1
broken C1–C2; formed C1–C3, C2–C3
energy change -15.9 ± 0.8 kcal/mol   activation energy 53.4 ± 0.8 kcal/mol

OC#[C:2]CO.P[C@H:1]1C[C@]12CO2>>O[C][C@H:2](CO)[C@:1]1(P)C[C@]12CO2
broken C1–H3; formed C1–C2, H3–C2
energy change -3.4 ± 0.8 kcal/mol   activation energy 55.8 ± 2.2 kcal/mol

OC[C:3]#[C:2]O.P[C@@H]1[C@@]2(CO2)[CH2:1]1>>OC/[CH:3]=[C:2](/O)[C@H:1]1[C@H](P)[C@@]12CO2
broken C1–H4; formed C1–C2, H4–C3
energy change -49.5 ± 0.8 kcal/mol   activation energy 71.5 ± 2.2 kcal/mol

CC/C(=C\O)[S:1][CH:2](CC)[NH:3]C>>CC/C(=C\O)[SH:1].CC/[CH:2]=[N:3]/C
broken S1–C2, N3–H4; formed S1–H4
energy change 17.7 ± 0.8 kcal/mol   activation energy 36.0 ± 0.8 kcal/mol

CCC(NC)S/C(=C/[OH:3])[CH2:2][CH3:1]>>CCC(NC)SC(C=[O:3])=[CH2:2].[CH4:1]
broken C1–C2, O3–H4; formed C1–H4
energy change 14.5 ± 0.8 kcal/mol   activation energy 66.3 ± 0.8 kcal/mol

CC/C(=C\O)S[CH:1]([CH2:2]C)[NH:3]C>>CC/C(=C\O)S/[CH:1]=[CH:2]/C.C[NH2:3]
broken C1–N3, C2–H4; formed N3–H4
energy change 20.6 ± 0.8 kcal/mol   activation energy 75.6 ± 0.8 kcal/mol

C1C[N:4]=C([SH:3])S1.N[C:1](c1ccno1)=[S:2]>>N[C:1](c1ccno1)([SH:2])[N:4]1CCSC1=[S:3]
broken S3–H5; formed C1–N4, S2–H5
energy change -5.0 ± 1.0 kcal/mol   activation energy 19.4 ± 1.0 kcal/mol

Cc1ccc(-c2ccc([OH:2])[nH:1]2)cc1>>Cc1ccc(C2=CC=C([O-:2])[NH2+:1]2)cc1
broken O2–H3; formed N1–H3
energy change 26.3 ± 0.9 kcal/mol   activation energy 63.3 ± 0.9 kcal/mol

Cc1ccc(-c2ccc([OH:2])[nH:1]2)cc1>>Cc1ccc(-c2ccc([OH2+:2])[n-:1]2)cc1
broken N1–H3; formed O2–H3
energy change 62.9 ± 0.9 kcal/mol   activation energy 69.2 ± 0.9 kcal/mol